Computed reactions and barriers (gas phase, electronic energies; relative to separate molecules; products apart, ions in contact)

C/C(=C(\O)[C:3](Cl)=[C:4]=O)[O:2][CH3:1] → CC1=C(O)[C:3](Cl)([CH3:1])[C:4](=O)[O:2]1 (rearrangement): broken C1–O2; formed C1–C3, O2–C4; barrier 154 ± 9 kJ/mol, energy change -197 ± 3 kJ/mol

C/C(O[CH3:1])=C(\O)[C:2](Cl)=[C:3]=O → CC1=C(O)[C:2](Cl)([CH:3]=O)[CH2:1]O1 (rearrangement): broken C1–H4; formed C1–C2, C3–H4; barrier 180 ± 3 kJ/mol, energy change -101 ± 3 kJ/mol

CO/C([CH3:1])=[C:2](/O)C(Cl)=[C:3]=[O:4] → COC(=[CH2:1])[C:2]1(O)C(Cl)=[C:3]1[OH:4] (rearrangement): broken C1–H5; formed C2–C3, O4–H5; barrier 259 ± 3 kJ/mol, energy change 136 ± 3 kJ/mol

C/[C:3](=C(\O)C(Cl)=[C:4]=O)[O:2][CH3:1] → C[CH:3]1C(O)=C(Cl)[C:4](=O)[O+:2]1[CH2-:1] (rearrangement): broken C1–H5; formed O2–C4, C3–H5; barrier 264 ± 3 kJ/mol, energy change 196 ± 3 kJ/mol

C[CH2:3][OH:4].[CH2:1]=[O:2] → C[CH2:3][O:2][CH2:1][OH:4] (two become one): broken C3–O4; formed C1–O4, O2–C3; barrier 126 ± 1 kJ/mol, energy change -75 ± 1 kJ/mol

CC[OH:2].O=[CH2:1] → CC[O:2][CH:1]=O.[H:3][H:4] (exchange): broken C1–H3, O2–H4; formed C1–O2, H3–H4; barrier 259 ± 1 kJ/mol, energy change -34 ± 1 kJ/mol

OC[CH3:3].[CH2:1]=[O:2] → OC[CH2:3][CH2:1][OH:2] (addition): broken C3–H4; formed C1–C3, O2–H4; barrier 308 ± 1 kJ/mol, energy change -83 ± 1 kJ/mol

C[CH2:3]O.[CH2:1]=[O:2] → C[CH:3](O)[CH2:1][OH:2] (addition): broken C3–H4; formed C1–C3, O2–H4; barrier 316 ± 1 kJ/mol, energy change -98 ± 1 kJ/mol

CC(=[O:3])[OH:4].CC(C)[CH:1]=[O:2] → CC([O:3][CH:1](C(C)C)[OH:2])=[O:4] (addition): broken O4–H5; formed C1–O3, O2–H5; barrier 38 ± 2 kJ/mol, energy change -57 ± 2 kJ/mol

C[C:3](O)=[O:4].C[CH:2](C)C=[O:1] → C[C:2](C)=C[O:1][C:3](C)(O)[OH:4] (addition): broken C2–H5; formed O1–C3, H5–O4; barrier 160 ± 2 kJ/mol, energy change 39 ± 2 kJ/mol

CC(C=O)[CH3:1].C[C:2](O)=[O:3] → CC(C=O)[CH2:1][C:2](C)(O)[OH:3] (addition): broken C1–H4; formed C1–C2, H4–O3; barrier 358 ± 2 kJ/mol, energy change -2 ± 2 kJ/mol

CC(C=O)[CH3:1].C[C:2](O)=[O:3] → C[C@H](C=O)[CH2:1][O:3][C@@H:2](C)O (addition): broken C1–H4; formed C1–O3, H4–C2; barrier 465 ± 2 kJ/mol, energy change 59 ± 2 kJ/mol

CN(C)[c:2]1occ[cH:1]1.[BrH:3] → CN(C)[C:2]1([Br:3])OC=C[CH2:1]1 (addition): broken Br3–H4; formed C1–H4, C2–Br3; barrier 11 ± 3 kJ/mol, energy change -37 ± 3 kJ/mol

CN(C)c1cc[cH:1]o1.[BrH:2] → C[N+](C)=C1C=C[CH2:1]O1.[Br-:2] (hydrogen transfer between molecules): broken Br2–H3; formed C1–H3; barrier 22 ± 3 kJ/mol, energy change -41 ± 3 kJ/mol

CN(C)c1c[cH:1][cH:2]o1.[BrH:3] → CN(C)C1=C[CH2:1][CH:2]([Br:3])O1 (addition): broken Br3–H4; formed C1–H4, C2–Br3; barrier 123 ± 3 kJ/mol, energy change -33 ± 3 kJ/mol

C(C=[CH2:4])=[CH2:3].F[CH:1]=[O:2] → F[CH:1]1[O:2][CH2:4]C=C[CH2:3]1 ([4+2] cycloaddition): formed C1–C3, O2–C4; barrier 124 ± 2 kJ/mol, energy change -73 ± 2 kJ/mol

C(C=[CH2:3])=[CH2:2].O=[CH:1]F → O=[C:1](F)[CH2:3]/C=C\[CH3:2] (addition): broken C1–H4; formed C1–C3, H4–C2; barrier 158 ± 2 kJ/mol, energy change -116 ± 2 kJ/mol

C=[CH:3]C=[CH2:4].F[CH:1]=[O:2] → C=[C:3]=C[CH2:4][CH:1](F)[OH:2] (addition): broken C3–H5; formed C1–C4, O2–H5; barrier 188 ± 2 kJ/mol, energy change 13 ± 2 kJ/mol

C=C[CH:4]=[CH2:3].O=[CH:1][F:2] → C=C[CH:4]([CH:1]=O)[CH2:3][F:2] (two become one): broken C1–F2; formed C1–C4, F2–C3; barrier 225 ± 2 kJ/mol, energy change -22 ± 2 kJ/mol

C(C=[CH2:4])=[CH2:3].O=[CH:1][F:2] → O=[CH:1][CH2:4]/C=C\[CH2:3][F:2] (two become one): broken C1–F2; formed C1–C4, F2–C3; barrier 227 ± 2 kJ/mol, energy change -19 ± 2 kJ/mol

O[BH2:3].O[CH:1]=[O:2] → O[CH2:1][O:2][BH:3]O (addition): broken B3–H4; formed C1–H4, O2–B3; barrier 74 ± 1 kJ/mol, energy change -156 ± 1 kJ/mol

O=C[OH:1].O[BH2:2] → O=C[O:1][BH:2]O.[H:3][H:4] (exchange): broken O1–H3, B2–H4; formed O1–B2, H3–H4; barrier 123 ± 2 kJ/mol, energy change -102 ± 1 kJ/mol

O[BH2:3].O[CH:1]=[O:2] → O[C:1][O:2][BH:3]O.[H:4][H:5] (exchange): broken C1–H4, B3–H5; formed O2–B3, H4–H5; barrier 175 ± 2 kJ/mol, energy change 74 ± 1 kJ/mol